Computed barriers and reaction energies (gas phase, no zero-point energy; reactants and products apart; closed-shell steps only)

CC(C=[CH2:4])=[CH2:3].CC1CC[CH:1]=[CH:2]1 → CC1=C[CH2:4][C@H:1]2CC[C@H](C)[C@H:2]2[CH2:3]1 ([4+2] cycloaddition): formed C1–C4, C2–C3; reaction energy -174 ± 2 kJ/mol; barrier 100 ± 2 kJ/mol

C=C[C:4](C)=[CH2:3].C[CH:2]1C=[CH:1]CC1 → C=C[C:4](C)([CH:1]1C=[C:2](C)CC1)[CH3:3] (addition): broken C2–H5; formed C1–C4, H5–C3; reaction energy -95 ± 2 kJ/mol; barrier 157 ± 2 kJ/mol

CC(C#CNO)[NH:1][CH2:2][OH:3] → CC(C#CNO)[NH2:1].[CH2:2]=[O:3] (loss of formaldehyde): broken N1–C2, O3–H4; formed N1–H4; reaction energy 74 ± 3 kJ/mol; barrier 173 ± 3 kJ/mol

C[CH:1](C#[C:2]NO)[NH:3][CH2:4]O → C[CH:1]=C=[CH:2]NO.O[CH:4]=[NH:3] (fragmentation): broken C1–N3, C4–H5; formed C2–H5; reaction energy -13 ± 3 kJ/mol; barrier 176 ± 3 kJ/mol

CC(NCO)[C:1]#C[NH:2][OH:3] → CC(NCO)[C:1](=C=[NH:2])[OH:3] ([1,3] shift of a group): broken N2–O3; formed C1–O3; reaction energy -195 ± 3 kJ/mol; barrier 202 ± 9 kJ/mol

CC(NC[OH:3])[C:1]#[C:2]NO → CC1NC[O:3]/[C:1]1=[CH:2]/NO (rearrangement): broken O3–H4; formed C1–O3, C2–H4; reaction energy -128 ± 3 kJ/mol; barrier 203 ± 3 kJ/mol

CC(C#CNO)[NH:1][CH2:2][OH:3] → CC(C#CNO)[N:1]=[CH2:2].[OH2:3] (loss of water): broken N1–H4, C2–O3; formed O3–H4; reaction energy 45 ± 3 kJ/mol; barrier 239 ± 3 kJ/mol

CC(NC[OH:3])[C:1]#[C:2]NO → CC1NC[O:3][C:2](NO)=[CH:1]1 (rearrangement): broken O3–H4; formed C1–H4, C2–O3; reaction energy -165 ± 3 kJ/mol; barrier 316 ± 3 kJ/mol

COC(C=[CH2:4])=[CH2:3].ClCC1CC[CH:1]=[CH:2]1 → COC1=C[CH2:4][C@@H:1]2CC[C@@H](CCl)[C@@H:2]2[CH2:3]1 ([4+2] cycloaddition): formed C1–C4, C2–C3; reaction energy -168 ± 4 kJ/mol; barrier 125 ± 4 kJ/mol

COC(C=[CH2:3])=[CH2:2].Cl[CH2:1]C1C=CCC1 → CO/C(=C/[CH3:3])[CH2:2][C@H:1](Cl)[C@H]1C=CCC1 (addition): broken C1–H4; formed C1–C2, H4–C3; reaction energy -95 ± 4 kJ/mol; barrier 242 ± 9 kJ/mol